Loss of hydrogen chloride: 10 computed examples (gas phase, electronic energies; products apart; closed-shell steps only; machine-learned potential)

(barrier, reaction energy; kcal/mol)
COc1ccc(C(CN)CCCl)cc1 → COc1ccc(C2(CN)CC2)cc1.Cl: 77.3 ± 1.0, 24.4 ± 1.0
C=C(CN(CCCl)OC)NC → C=CN(CC(=C)NC)OC.Cl: 63.0 ± 0.8, 15.1 ± 0.8
CC/N=C(\C)C(C)(Cl)CC → C/C=C(C)/C(C)=N/CC.Cl: 48.7 ± 0.7, 16.9 ± 0.7
CCCC(Cl)CN → CC/C=C/CN.Cl: 55.3 ± 0.5, 20.6 ± 0.5
CCC(CC)=C(Cl)CSC → CCC(=C=CSC)CC.Cl: 64.5 ± 0.7, 27.8 ± 0.7
C[C@@]1(O)[C@H](F)CN[C@]1(Cl)Br → C[C@]1(O)C(Br)=NC[C@H]1F.Cl: 23.9 ± 0.7, 9.5 ± 0.7
COP(=O)(/C=C/Cl)OC → C#CP(=O)(OC)OC.Cl: 78.1 ± 0.6, 32.4 ± 0.6
NCC(Cl)CO → Cl.NCCC=O: 55.6 ± 0.4, 9.2 ± 0.4
CC(=O)[C@@]1(C)C[C@@]1(S)Cl → CC(=O)C1(C)CC1=S.Cl: 48.2 ± 0.6, 19.6 ± 0.6
NCC(Cl)CC(F)F → Cl.N/C=C\CC(F)F: 61.2 ± 0.6, 14.0 ± 0.6